Retro-[4+2] cycloaddition, calculated barrier and reaction energy (gas phase, electronic energies; products apart; closed-shell steps only; machine-learned potential, ±0.6 kcal/mol)

(barrier, reaction energy; kcal/mol)
CN1BCC=C(Cl)S1 → B=NC.C=CC(=S)Cl: 46.3, +31.4
NCC1C=COC=C1 → C#C.NC/C=C\C=O: 75.1, +48.8
N#CCC1C=COC=C1 → C#C.N#CC/C=C\C=O: 75.5, +49.7
OCCC1C=COC=C1 → C#C.O=C/C=C\CCO: 76.3, +45.6